Computed reactions and their energies (gas phase, no zero-point energy; reactants and products apart; closed-shell steps only; from a machine-learned potential)

{"reactant": "CCC(=N)CNC[SiH3]", "reactions_kj_mol": [{"product": "C/C=C(/N)CNC[SiH3]", "reaction_energy": 15, "error": 2, "type": "[1,3] hydrogen shift"}, {"product": "CC/C(N)=C\\NC[SiH3]", "reaction_energy": 17, "error": 2, "type": "[1,3] hydrogen shift"}, {"product": "CC.N#CCNC[SiH3]", "reaction_energy": 31, "error": 2, "type": "loss of ethane"}]}

{"reactant": "CP(C)C.NC(=O)CC=C=O", "reactions_kj_mol": [{"product": "CP(C)CC(=O)CC=C=O.N", "reaction_energy": 39, "error": 3}]}

{"reactant": "CC(=O)CC=C=O", "reactions_kj_mol": [{"product": "CC1C=CC(=O)O1", "reaction_energy": -86, "error": 1}, {"product": "CC1=CCC(=O)O1", "reaction_energy": -85, "error": 1}, {"product": "C=C1CCC(=O)O1", "reaction_energy": -74, "error": 1}, {"product": "CC(=O)C1CC1=O", "reaction_energy": 75, "error": 1}, {"product": "C=C(O)CC=C=O", "reaction_energy": 53, "error": 1, "type": "[1,3] hydrogen shift"}, {"product": "C/C(O)=C/C=C=O", "reaction_energy": 32, "error": 1, "type": "[1,3] hydrogen shift"}, {"product": "O=C1CCC(=O)C1", "reaction_energy": -77, "error": 1}, {"product": "O=C1CC=C(O)C1", "reaction_energy": -43, "error": 1}]}

{"reactant": "CN.N#CCC=C=O", "reactions_kj_mol": [{"product": "CNC(=O)CCC#N", "reaction_energy": -196, "error": 2, "type": "addition"}, {"product": "CNC(=N)CC=C=O", "reaction_energy": -71, "error": 2, "type": "addition"}]}

{"reactant": "C#N.COC(C)=C=O", "reactions_kj_mol": [{"product": "C=C(OC)C(=O)C=N", "reaction_energy": -102, "error": 2, "type": "addition"}, {"product": "COC1(C=N)CC1=O", "reaction_energy": 14, "error": 2}, {"product": "CO/C(C)=C(\\O)C#N", "reaction_energy": -142, "error": 2, "type": "addition"}]}

{"reactant": "C=CN(C)C.CC(=C=O)C1CO1", "reactions_kj_mol": [{"product": "C/C(C(=O)C(C)N(C)C)=C1\\CO1", "reaction_energy": -92, "error": 4, "type": "addition"}]}

{"reactant": "CP(C)CC(=C=O)B(O)O", "reactions_kj_mol": [{"product": "CP(C)CC=C=O.O=BO", "reaction_energy": 160, "error": 3}, {"product": "C=C(C=O)B(O)O.C=PC", "reaction_energy": 143, "error": 3}, {"product": "CP(C)CC#COB(O)O", "reaction_energy": 63, "error": 3, "type": "[1,3] shift of a group"}, {"product": "CC(=C=O)B(O)OP(C)C", "reaction_energy": -28, "error": 3}, {"product": "CP1CC(O)=C(B(O)O)C1", "reaction_energy": -48, "error": 3}, {"product": "CP(C)C1C(O)=C1B(O)O", "reaction_energy": 188, "error": 3}]}

{"reactant": "CC(=O)OCC(N)=C=O", "reactions_kj_mol": [{"product": "C=C(N)C(=O)OC(C)=O", "reaction_energy": -89, "error": 3, "type": "[3,3] sigmatropic shift"}, {"product": "CC1(O)NC(=C=O)CO1", "reaction_energy": 50, "error": 3}, {"product": "CC1OC=C(N)C(=O)O1", "reaction_energy": -62, "error": 3}, {"product": "CC(=O)OCC=N.[C-]#[O+]", "reaction_energy": -26, "error": 3, "type": "loss of carbon monoxide"}]}